Lowest calculated barriers found (gas phase, no zero-point energy; reactants and products apart)

{
 "reactant": "Fc1coc2c1SCO2",
 "reactions_kj_mol": [
  {
   "product": "C=[S+]c1c(F)coc1[O-]",
   "barrier": 104,
   "reaction_energy": 17,
   "error": 3,
   "type": "ring opening"
  },
  {
   "product": "FC1=COC2(CO2)C1=S",
   "barrier": 214,
   "reaction_energy": 46,
   "error": 9,
   "type": "[1,3] shift of a group"
  },
  {
   "product": "FC1=COC2OC=[S+][C-]12",
   "barrier": 276,
   "reaction_energy": 150,
   "error": 3,
   "type": "hydrogen shift"
  }
 ]
}

---

{
 "reactant": "CC(N)BCCO",
 "reactions_kj_mol": [
  {
   "product": "[NH2+]=CC[BH2-]CCO",
   "barrier": 120,
   "reaction_energy": 60,
   "error": 2
  },
  {
   "product": "C=CBC(C)N.O",
   "barrier": 223,
   "reaction_energy": 38,
   "error": 2,
   "type": "loss of water"
  }
 ]
}

---

{
 "reactant": "CC1=C2N[C@H]2CC[C@H]1C",
 "reactions_kj_mol": [
  {
   "product": "CC1=[C-][NH+]=CCCC1C",
   "barrier": 159,
   "reaction_energy": 70,
   "error": 3,
   "type": "ring opening"
  }
 ]
}

---

{
 "reactant": "OCN1CCCN1",
 "reactions_kj_mol": [
  {
   "product": "C1CNNC1.C=O",
   "barrier": 191,
   "reaction_energy": 104,
   "error": 2,
   "type": "loss of formaldehyde"
  },
  {
   "product": "C=NNCCCO",
   "barrier": 350,
   "reaction_energy": 40,
   "error": 2
  },
  {
   "product": "C=NN(CC)CO",
   "barrier": 379,
   "reaction_energy": 36,
   "error": 9
  }
 ]
}

---

{
 "reactant": "CCCC(C=S)C(C)C",
 "reactions_kj_mol": [
  {
   "product": "C=S.CCCC=C(C)C",
   "barrier": 213,
   "reaction_energy": 111,
   "error": 3
  },
  {
   "product": "CC(C)[C@H]1CS[C@@H](C)C1",
   "barrier": 233,
   "reaction_energy": -80,
   "error": 9
  },
  {
   "product": "CCC/C(=C/S)C(C)C",
   "barrier": 265,
   "reaction_energy": -3,
   "error": 3,
   "type": "[1,3] hydrogen shift"
  }
 ]
}

---

{
 "reactant": "C=C(S)ONC.OC1=CCS[C]1",
 "reactions_kj_mol": [
  {
   "product": "C=C(ONC)SC1SCC=C1O",
   "barrier": 30,
   "reaction_energy": -222,
   "error": 4,
   "type": "addition"
  },
  {
   "product": "CNOC(=S)CC1SCC=C1O",
   "barrier": 32,
   "reaction_energy": -296,
   "error": 4,
   "type": "addition"
  },
  {
   "product": "C=C(S)ON(C)C1SCC=C1O",
   "barrier": 48,
   "reaction_energy": -222,
   "error": 4,
   "type": "addition"
  },
  {
   "product": "CNOC(S)COC1=CCS[C]1",
   "barrier": 238,
   "reaction_energy": -47,
   "error": 4,
   "type": "addition"
  }
 ]
}